Computed reactions, easiest found (electronic energies, gas phase; reactants and products apart; closed-shell steps only; machine-learned potential)

reactant: O=C(O)CCOS(=O)(=O)O
product: O=C(O)CC[OH+]S(=O)(=O)[O-]
barrier: 41.8 ± 0.7 kcal/mol
reaction energy: 12.7 ± 0.7 kcal/mol

reactant: O=C(O)CCOS(=O)(=O)O
product: O=C(O)CCO.O=S(=O)=O
barrier: 43.3 ± 0.7 kcal/mol
reaction energy: 28.9 ± 0.7 kcal/mol

reactant: O=C(O)CCOS(=O)(=O)O
product: C=CC(=O)O.O=S(=O)(O)O
barrier: 45.1 ± 0.7 kcal/mol
reaction energy: 19.2 ± 0.7 kcal/mol

reactant: O=C(O)CCOS(=O)(=O)O
product: O=S(=O)(O)OCC=C(O)O
barrier: 78.0 ± 0.7 kcal/mol
reaction energy: 24.4 ± 0.7 kcal/mol

reactant: O=C(O)CCOS(=O)(=O)O
product: CCOS(=O)(=O)O.O=C=O
barrier: 80.4 ± 0.7 kcal/mol
reaction energy: -3.3 ± 0.7 kcal/mol

reactant: O=C(O)CCOS(=O)(=O)O
product: CCOS(=O)(=O)OC(=O)O
barrier: 90.2 ± 0.7 kcal/mol
reaction energy: 9.8 ± 0.7 kcal/mol

reactant: O=C(O)CCOS(=O)(=O)O
product: O=C(O)CC1OS1(=O)(O)O
barrier: 90.9 ± 0.7 kcal/mol
reaction energy: 66.1 ± 1.4 kcal/mol

* * *

reactant: N=C1SN[C@@H]2N[C@@]1(Br)O2
product: N=CNSC(=N)C(=O)Br
barrier: 12.0 ± 0.6 kcal/mol
reaction energy: -24.7 ± 0.6 kcal/mol

reactant: N=C1SN[C@@H]2N[C@@]1(Br)O2
product: N=C(Br)C(=N)SNC=O
barrier: 31.7 ± 0.6 kcal/mol
reaction energy: -29.3 ± 0.6 kcal/mol

* * *

reactant: C[Si](C)(C)C#N.F[C@@H]1O[C@H]1CCl
product: CC[Si@](C)(C#N)O[C@H](CF)CCl
barrier: 66.6 ± 0.8 kcal/mol
reaction energy: -50.7 ± 0.8 kcal/mol

* * *

reactant: CCOC(C)(C=O)SC
product: C=S.CCO/C(C)=C\O
barrier: 46.5 ± 0.6 kcal/mol
reaction energy: 33.1 ± 0.7 kcal/mol

reactant: CCOC(C)(C=O)SC
product: CC=O.CS/C(C)=C\O
barrier: 55.8 ± 0.6 kcal/mol
reaction energy: 9.1 ± 0.6 kcal/mol

reactant: CCOC(C)(C=O)SC
product: CC=O.CS/C(C)=C/O
barrier: 57.3 ± 0.6 kcal/mol
reaction energy: 12.9 ± 0.6 kcal/mol

reactant: CCOC(C)(C=O)SC
product: C=C(C=O)SC.CCO
barrier: 64.0 ± 0.6 kcal/mol
reaction energy: 15.1 ± 0.7 kcal/mol

reactant: CCOC(C)(C=O)SC
product: C=C.CSC(C)(O)C=O
barrier: 66.3 ± 0.7 kcal/mol
reaction energy: 13.6 ± 0.6 kcal/mol

reactant: CCOC(C)(C=O)SC
product: CCO.C[C]SC.[C-]#[O+]
barrier: 73.7 ± 0.6 kcal/mol
reaction energy: 61.6 ± 0.6 kcal/mol

reactant: CCOC(C)(C=O)SC
product: CS[C@@]1(C)OCC[C@H]1O
barrier: 77.2 ± 0.6 kcal/mol
reaction energy: -9.2 ± 0.6 kcal/mol

* * *

reactant: CP[C@@H](C#CC=N)[Si@H](C)P
product: CP[C@H]1C=C=CN[Si@@]1(C)P
barrier: 55.3 ± 0.7 kcal/mol
reaction energy: -17.0 ± 0.7 kcal/mol

* * *

reactant: CC(=O)CC/C=[NH+]/CN
product: CC(=[OH+])CC/C=N/CN
barrier: 76.0 ± 0.7 kcal/mol
reaction energy: 35.9 ± 0.6 kcal/mol

reactant: CC(=O)CC/C=[NH+]/CN
product: CC(=O)C/C=C/[NH2+]CN
barrier: 83.3 ± 0.7 kcal/mol
reaction energy: 12.8 ± 0.6 kcal/mol

* * *

reactant: O=S(=O)(O)OCBr
product: O=S(=O)=O.OCBr
barrier: 39.0 ± 0.5 kcal/mol
reaction energy: 22.7 ± 0.5 kcal/mol

reactant: O=S(=O)(O)OCBr
product: C=O.O=S(=O)(O)Br
barrier: 67.8 ± 0.5 kcal/mol
reaction energy: 21.0 ± 0.5 kcal/mol

reactant: O=S(=O)(O)OCBr
product: O=S1(O)(O)OC1Br
barrier: 76.5 ± 0.5 kcal/mol
reaction energy: 60.2 ± 0.5 kcal/mol

reactant: O=S(=O)(O)OCBr
product: O=CBr.O=S(O)O
barrier: 80.8 ± 0.6 kcal/mol
reaction energy: 9.4 ± 0.5 kcal/mol

* * *

reactant: C=C(CC)O[SiH](C)SC
product: C=CCC.CS[Si](C)=O
barrier: 76.1 ± 0.6 kcal/mol
reaction energy: 32.9 ± 0.6 kcal/mol

reactant: C=C(CC)O[SiH](C)SC
product: C.C=C(CC)O[Si](C)=S
barrier: 81.0 ± 0.7 kcal/mol
reaction energy: 5.6 ± 0.6 kcal/mol

reactant: C=C(CC)O[SiH](C)SC
product: C=C=CC.CS[SiH](C)O
barrier: 82.0 ± 0.6 kcal/mol
reaction energy: 29.8 ± 0.7 kcal/mol

reactant: C=C(CC)O[SiH](C)SC
product: C#CCC.CS[SiH](C)O
barrier: 82.2 ± 0.6 kcal/mol
reaction energy: 30.4 ± 0.6 kcal/mol

reactant: C=C(CC)O[SiH](C)SC
product: CC[C@@H]1CCS[Si@@H](C)O1
barrier: 99.6 ± 0.7 kcal/mol
reaction energy: -16.2 ± 0.6 kcal/mol